[R]C1CC(=O)NC1=O ([1,3] hydrogen shift): computed barriers against R (electronic energies, gas phase; closed-shell steps only; lowest routes found; ±0.7 kcal/mol)

R = propargyl: C#CCC1CC(=O)NC1=O → C#CCC1=C(O)NC(=O)C1

| R | barrier relative to R = H (kcal/mol) | reaction energy (kcal/mol) |
|---|---|---|
| silyl | -6.9 | 18.6 |
| dihydroxyboryl | -6.2 | 15.8 |
| carboxy | -6.1 | 7.8 |
| acetyl | -6.0 | 7.9 |
| trimethylsilyl | -5.6 | 21.1 |
| methylsulfonyl | -3.9 | 13.8 |
| trifluoromethyl | -2.9 | 19.0 |
| 2-furyl | -2.0 | 14.9 |
| fluoromethyl | -2.0 | 23.0 |
| mercapto | -1.4 | 18.5 |
| dimethylphosphino | -1.3 | 18.8 |
| oxiranyl | -1.3 | 19.2 |
| bromo | -0.6 | 21.7 |
| vinyl | -0.4 | 17.6 |
| H | 0.0 | 24.9 |
| difluoromethyl | 0.3 | 21.7 |
| hydroxymethyl | 1.5 | 22.9 |
| propargyl | 1.6 | 22.4 |
| chloromethyl | 2.2 | 23.5 |
| methyl | 2.4 | 24.4 |
| ethyl | 2.9 | 24.8 |
| methoxy | 3.3 | 25.2 |
| isopropyl | 3.9 | 25.0 |
| methoxymethyl | 4.8 | 21.8 |
| dimethylamino | 5.7 | 21.6 |
| fluoro | 6.1 | 26.6 |
(R = H: 79.5 kcal/mol)